Ring opening, calculated (gas phase, electronic energies; closed-shell steps only; machine-learned potential)

reaction energy, barrier in kJ/mol
N#CC(=O)C1=N[C@@H]2N[C@]12F>>N#CC(=O)c1nc[nH]c1F  -323 ± 3  113 ± 9
CC1(O)ON=NC(C=O)=C1N>>C/C(O)=C(N)\C(C=O)=N/N=O  129 ± 3  172 ± 3
FC#CN1C[C@@H]2O[C@@H]21>>FC#CN1[CH-][O+]=CC1  80 ± 2  176 ± 2
C[C@@]1(F)CC[C@@]12CN2N>>[CH2-]/[N+](N)=C1\CCC1(C)F  78 ± 3  189 ± 3
CC1=C[C@@]2(C)OC[C@@H]12>>CC1=CCOC(C)=C1  -145 ± 2  157 ± 8
C/C=C1/C(C(=O)F)=CC1C>>CC=C=C(/C=C\C)C(=O)F  26 ± 3  190 ± 3
CCC1(N)C=CC1(C)C>>CC/C(N)=C\C=C(C)C  -71 ± 3  113 ± 3
N=C=C1C=CCO1>>C=C/C=C(\[O-])C#[NH+]  83 ± 2  166 ± 2
C=C1C(=O)C=C1C(C)(N)N>>C=C=C(C=C=O)C(C)(N)N  44 ± 3  164 ± 3
C=C(O)C1=NCN1OC=O>>C=N/C(=N/OC=O)C(=C)O  -44 ± 3  83 ± 3
CCC1(N)C=CC1(C)C>>CC/C(N)=C/C=C(C)C  -75 ± 3  155 ± 3
CN1NC12CN2>>CN([NH-])C1=[NH+]C1  56 ± 2  199 ± 2
NC(N)=C1CN1>>C=C([NH-])C(N)=[NH2+]  -47 ± 2  113 ± 2
C/C=C1/C(C(=O)F)=CC1C>>CC=C=C(/C=C/C)C(=O)F  16 ± 3  162 ± 3
NC1(C(F)=C=C(F)CF)NO1>>N/C(=[NH+]\[O-])C(F)=C=C(F)CF  -53 ± 3  140 ± 3